Computed reactions, easiest found (gas phase, electronic energies; reactants and products apart; closed-shell steps only)

**CCOC#CN=C=NC=O**

| product | reaction energy (kcal/mol) | barrier (kcal/mol) | kind |
|---|---|---|---|
| CCO/C=C1N=C\1N=C=O | -9.4 ± 0.7 | 47.5 ± 0.7 |  |
| CCO[C]C#N.[C-]#[N+]C=O | 34.9 ± 0.7 | 61.8 ± 0.7 | dissociation |
| CCOC#CO/C=N\C#N | 12.5 ± 0.7 | 70.9 ± 2.2 | [1,5] shift of a group |

* * *

**C=C(Br)/C=N/N.SC1=NCCS1**

| product | reaction energy (kcal/mol) | barrier (kcal/mol) | kind |
|---|---|---|---|
| CC(Br)(/C=N/N)N1CCSC1=S | -26.7 ± 0.8 | 25.3 ± 0.8 | addition |
| C=C(Br)[C@H](NN)[C@@]1(S)N=CCS1 | -4.7 ± 0.8 | 39.2 ± 0.9 | addition |

* * *

**COC/C(C)=[O+]\[BH-](C)C**

| product | reaction energy (kcal/mol) | barrier (kcal/mol) | kind |
|---|---|---|---|
| C.CBCC(=O)COC | 9.7 ± 0.6 | 78.6 ± 0.6 | loss of methane |